Addition, calculated (gas phase, no zero-point energy; relative to separate molecules; closed-shell steps only)

reaction energy in kJ/mol
C=CCC(=O)OC(C)=O.CNC → C=CCC(O)(OC(C)=O)N(C)C: -52 ± 4
C=P.COC(=O)CF → CO/C(=C\F)OPC: -20 ± 2
C=CC(O)CO.CNSC(=O)O → CNSC(=O)O[C@H](C)[C@@H](O)CO: -77 ± 4
C=CC=C.CC(=O)CF → C=CC(C)O/C(C)=C/F: -5 ± 3
CC(=O)OC(=O)CC(=O)O.[SiH4] → CC(O[SiH3])OC(=O)CC(=O)O: -150 ± 3
C=P.CC(=O)OC(=O)C[Si](C)(C)C → C=POC(C[Si](C)(C)C)OC(C)=O: -85 ± 4
C#N.O=C(O)CF → N=CO/C(O)=C\F: +84 ± 2
CN.O=CCF → NCOCCF: -53 ± 2
CC(=O)OC(=O)CC(C)C.P → CC(C)CC(=O)OC(C)OP: -55 ± 3
FB(F)F.NC(=O)CF → [NH2+]=C(O)C(F)[B-](F)(F)F: +43 ± 3